Loss of propene: 12 computed examples (gas phase, electronic energies; products apart; closed-shell steps only; from a machine-learned potential)

reaction energy, barrier in kJ/mol
- C=CC(=C)C(C)C → C=C=CC.C=CC: 160 ± 1, 298 ± 1
- CC(C)NC#CN → C=CC.N=C=CN: 50 ± 2, 205 ± 2
- C=CCC(C=C)OC(C)=O → C=C=COC(C)=O.C=CC: 163 ± 2, 309 ± 2
- C[C@H](CCl)[C@H](C=N)NS → C=CC.N=CC(Cl)NS: 94 ± 3, 247 ± 3
- CCCO/C(O)=C/Br → C=CC.O=C(O)CBr: -33 ± 2, 164 ± 3
- C/C=C\C(C)(CN)NC → C/N=C(\C)CN.C=CC: 55 ± 3, 383 ± 3
- C=CC/C=C/C(=C)C#N → C#CC(=C)C#N.C=CC: 175 ± 3, 307 ± 3
- C=NSN(C)C(C)(N)C(=C)C → C=CC.C=NSN(C)C(C)=N: 44 ± 3, 359 ± 3
- C=CC(OC(C)=O)C(C)C → C/C=C/OC(C)=O.C=CC: 103 ± 2, 258 ± 2
- CC(C)/[S+]=C(\Cl)C1=[BH-]O1 → C=CC.S=C(Cl)C1BO1: 60 ± 3, 184 ± 3
- CCCNCOCCC → C=CC.CCCNCO: 65 ± 3, 320 ± 3
- CCCO/C(C)=C(/N)N(C)N → C/C([O-])=C(\N)[NH+](C)N.C=CC: 117 ± 3, 250 ± 3